Computed reactions and their energies (gas phase, no zero-point energy; closed-shell steps only; machine-learned potential, ±0.3 kcal/mol)

reaction, reaction energy (kcal/mol)
O=C1C[C@@H]2C[C@H]1CO2 -> O=C1C=CCC1CO | -2.5
O=C1C[C@@H]2C[C@H]1CO2 -> O=CCC1CC=CO1 | +13.3
O=C1C[C@@H]2C[C@H]1CO2 -> C=C(O)C1C=COC1 | +19.8
O=C1C[C@@H]2C[C@H]1CO2 -> O=C1CC=CC1CO | +2.1
O=C1C[C@@H]2C[C@H]1CO2 -> OC1=C2COC(C1)C2 | +59.0
O=C1C[C@@H]2C[C@H]1CO2 -> O[C@]12C[C@@H]3C[C@H]1[C@H]2O3 | +21.4
O=C1C[C@@H]2C[C@H]1CO2 -> O=C1[C@H]2CC[C@@H]1OC2 | +8.0
O=C1C[C@@H]2C[C@H]1CO2 -> O=C=CC1CCCO1 | +16.3
O=C1C[C@@H]2C[C@H]1CO2 -> O[C@@]12C[C@H]3OC[C@@H]1[C@H]32 | +38.6